Computed reactions, easiest found (electronic energies, gas phase; products apart; ±0.4 kcal/mol)

Start: C=C(C)OC(C)(C)C(C)=O
  C=C1CC(C)(O)C(C)(C)O1   barrier 42.9 kcal/mol; ΔE = -8.1 kcal/mol
  CC(=O)COC(C)=C(C)C   barrier 43.5 kcal/mol; ΔE = 5.8 kcal/mol  ([3,3] sigmatropic shift)
  C=C1OC(C)(C)OC1(C)C   barrier 51.1 kcal/mol; ΔE = -7.1 kcal/mol
  CC1(C)CC(=O)C(C)(C)O1   barrier 62.8 kcal/mol; ΔE = -18.8 kcal/mol
  C=C(C)C(C)=O.C=C(C)O   barrier 63.8 kcal/mol; ΔE = 13.6 kcal/mol
  C=C1OCC(C)OC1(C)C   barrier 67.7 kcal/mol; ΔE = 5.3 kcal/mol
  C=C1COC(C)C(C)(C)O1   barrier 69.0 kcal/mol; ΔE = 3.9 kcal/mol
  C=C=C.CC(=O)C(C)(C)O   barrier 85.0 kcal/mol; ΔE = 30.0 kcal/mol
Start: COC(C)(O)N(C)C(C)C
  CNC(C)C.COC(C)=O   barrier 36.5 kcal/mol; ΔE = -5.7 kcal/mol
  CO.CO/C(C)=N\C(C)C   barrier 100.4 kcal/mol; ΔE = 15.0 kcal/mol  (loss of methanol)
Start: CCC(=S)/C(=C\N)C(=O)O
  CC/C(S)=C(/C=N)C(=O)O   barrier 41.2 kcal/mol; ΔE = 15.9 kcal/mol  ([1,5] hydrogen shift)